Calculated reactions (gas phase, no zero-point energy; relative to separate molecules; ±2 kJ/mol)

reaction, barrier (kJ/mol)
C=C=NC(C)C(=O)Cl>>C=CC(=O)Cl.CC#N  144
C=C=NC(C)C(=O)Cl>>C/C=C(/Cl)OCC#N  144
C=C=NC(C)C(=O)Cl>>C=C=NC(C)=C=O.Cl  203
C=C=NC(C)C(=O)Cl>>CC1N=C(Cl)CC1=O  222
C=C=NC(C)C(=O)Cl>>C=C1N=C(C)C(Cl)O1  225
C=C=NC(C)C(=O)Cl>>C#CN1[C@@H](C)[C@]1(O)Cl  245
C=C=NC(C)C(=O)Cl>>CC#[N+]/C(C)=C(\[O-])Cl  253
C=C1C=C(O)C1.CSN=C(C)C>>CSN1C(C)(C)CC2=CC1(O)C2  174
C=C1C=C(O)C1.CSN=C(C)C>>CSN1CC2=CC(O)(C2)C1(C)C  187
C=C1C=C(O)C1.CSN=C(C)C>>C=C1C=C(O)C1N(SC)C(C)C  208